Computed reactions, easiest found (electronic energies, gas phase; reactants and products apart; closed-shell steps only)

**BC[C@H](CCC)[C@@H](C)[C@H](C)F**

| product | barrier (kcal/mol) | reaction energy (kcal/mol) |
|---|---|---|
| B[C@@](C)(F)[C@H](C)[C@H](C)CCC | 46 ± 1 | +1 ± 1 |

**CN(C)C(=O)O.S=C1C(Br)=NN2SN12**

| product | barrier (kcal/mol) | reaction energy (kcal/mol) |
|---|---|---|
| CN(C)C(=O)OC1(Br)NN2SN2C1=S | 19 ± 1 | -4 ± 1 |
| CN(C)C(=O)OSC1C(Br)=NN2SN12 | 32 ± 1 | +6 ± 1 |
| CN(C)C(=O)OC1(S)C(Br)=NN2SN21 | 40 ± 1 | -4 ± 1 |
| CN(C)C(=O)OC1([S-])C(Br)=NN2S[NH+]21 | 43 ± 1 | +16 ± 1 |

**NC1C=CCO1**

| product | barrier (kcal/mol) | reaction energy (kcal/mol) |
|---|---|---|
| N=C/C=C\CO | 59 ± 1 | +9 ± 1 |
| N.c1ccoc1 | 62 ± 1 | 0 ± 1 |
| C=CCC(N)=O | 66 ± 1 | -18 ± 1 |
| C1C[C@H]2N[C@H]2O1 | 80 ± 1 | +15 ± 1 |
| N=C1C=CCO1.[H][H] | 81 ± 1 | +18 ± 1 |
| C=CCOC=N | 87 ± 1 | +8 ± 1 |

**C=C(C=S)CN.CC(C=N)ON**

| product | barrier (kcal/mol) | reaction energy (kcal/mol) |
|---|---|---|
| C[C@H](ON)[C@@H]1NCC(CN)=CS1 | 13 ± 1 | -33 ± 1 |
| C[C@H](ON)[C@@H]1CC(CN)=CSN1 | 19 ± 1 | -26 ± 1 |

**C=C(C=O)CCl**

| product | barrier (kcal/mol) | reaction energy (kcal/mol) |
|---|---|---|
| ClCC1=COC1 | 57 ± 1 | +28 ± 1 |
| OC1C/C1=C\Cl | 64 ± 2 | +33 ± 1 |
| ClC[C@]12C[C@H]1O2 | 77 ± 1 | +57 ± 1 |
| C/C(C=O)=C/Cl | 81 ± 1 | 0 ± 1 |

**C[C@H]1NC2=C1[C@@H](O)OC2**

| product | barrier (kcal/mol) | reaction energy (kcal/mol) |
|---|---|---|
| C/C=C1/C(=N)COC1O | 26 ± 1 | -36 ± 1 |
| CC1[NH+]=C(C[O-])/C1=C/O | 39 ± 1 | +31 ± 1 |
| CC1NC(CO)=C1C=O | 41 ± 1 | -19 ± 1 |
| C[C@H]1N[C@@]2(O)COC=C12 | 59 ± 1 | -4 ± 1 |
| CC1NC2=COC=C21.O | 59 ± 1 | +6 ± 1 |
| C[C@H]1N[C@]2(CO2)[C@H]1C=O | 62 ± 1 | -6 ± 1 |
| CC1C=C(COC=O)N1 | 73 ± 1 | -22 ± 1 |